Easiest calculated reactions found for NCC=C=O, by partner (gas phase, electronic energies; relative to separate molecules; closed-shell steps only; from a machine-learned potential, ±3 kJ/mol)

- formic acid → NC/C=C(\O)OC=O (barrier 45 kJ/mol, reaction energy -54 kJ/mol)
- 1,3-butadiene → C=C[C@@H]1CC(=O)[C@H]1CN (barrier 91 kJ/mol, reaction energy -109 kJ/mol)
- ethanol → CCO/C(O)=C/CN (barrier 119 kJ/mol, reaction energy -69 kJ/mol)
- silane → NCC([SiH3])C=O (barrier 120 kJ/mol, reaction energy -136 kJ/mol)
- isoprene → CC1=CCC(=O)C(CN)C1 (barrier 138 kJ/mol, reaction energy -208 kJ/mol)
- trimethylphosphine → CP(C)CC(=O)CCN (barrier 278 kJ/mol, reaction energy -128 kJ/mol)